Calculated start, saddle point and product (electronic energies, gas phase; machine-learned potential, ±4 kJ/mol)

CO[C@H]1SCO[C@@H](S)O[C@H]1C → CO[C@@H](SCO)[C@H](C)OC=S

Start (Å)
C 0.04 2.74 1.32
O -0.32 1.65 0.49
C 0.76 0.86 0.12
S 1.47 -0.11 1.49
C 0.26 -1.44 1.63
O 0.32 -2.33 0.53
C -0.63 -2.09 -0.46
S -2.30 -2.68 -0.02
O -0.84 -0.74 -0.71
C 0.33 0.00 -1.07
C -0.03 0.86 -2.26
H -0.87 3.30 1.52
H 0.76 3.39 0.81
H 0.48 2.40 2.25
H 1.61 1.48 -0.20
H -0.74 -1.03 1.75
H 0.54 -2.00 2.52
H -0.26 -2.62 -1.33
H -1.89 -3.93 0.22
H 1.14 -0.68 -1.31
H -0.31 0.22 -3.10
H 0.82 1.47 -2.56
H -0.87 1.50 -2.01

Saddle point (Å), 155 kJ/mol above the start
C 0.24 2.55 1.46
O -0.24 1.55 0.56
C 0.77 0.75 0.03
S 1.51 -0.39 1.25
C 0.07 -1.39 1.65
O -0.06 -2.50 0.76
C -0.65 -2.14 -0.71
S -2.07 -3.17 -0.59
O -0.88 -0.81 -0.80
C 0.21 0.03 -1.19
C -0.31 1.00 -2.23
H -0.63 3.12 1.77
H 0.95 3.20 0.95
H 0.72 2.09 2.33
H 1.63 1.35 -0.29
H -0.82 -0.77 1.63
H 0.23 -1.81 2.64
H 0.18 -2.47 -1.35
H -1.08 -3.10 0.79
H 1.01 -0.59 -1.60
H -0.64 0.45 -3.11
H 0.47 1.70 -2.52
H -1.15 1.56 -1.82

Product (Å), +18 kJ/mol from the start
C 0.22 2.33 1.53
O -0.23 1.39 0.57
C 0.79 0.63 0.01
S 1.62 -0.51 1.18
C 0.21 -1.23 2.10
O -0.18 -2.51 1.73
C -0.95 -2.05 -1.61
S -1.95 -3.27 -1.24
O -0.73 -1.03 -0.79
C 0.24 -0.06 -1.23
C -0.40 0.91 -2.20
H -0.65 2.90 1.85
H 0.96 3.01 1.08
H 0.68 1.84 2.39
H 1.62 1.27 -0.33
H -0.60 -0.50 2.03
H 0.56 -1.28 3.12
H -0.39 -2.01 -2.54
H -0.74 -2.46 0.95
H 1.07 -0.60 -1.70
H -0.73 0.39 -3.10
H 0.31 1.67 -2.49
H -1.26 1.39 -1.73

Bond lengths, start to saddle to product (Å; atoms in order): O6-C7 1.40, 1.62, 3.46; S8-H19 1.34, 1.70, 2.63; O6-H19 2.75, 1.17, 0.96


C[BH2-]OC1=[NH+]C(=O)C=C1C(F)(F)F → CBOC1NC(=O)C=C1C(F)(F)F ([1,3] hydrogen shift)

Start (Å)
O 0.46 0.20 0.63
C -0.23 -0.09 -0.35
N -1.52 0.25 -0.56
C -1.98 -0.24 -1.78
O -3.08 -0.10 -2.23
C -0.81 -0.97 -2.38
C 0.21 -0.87 -1.53
C 1.59 -1.44 -1.68
F 1.86 -2.28 -0.69
F 2.50 -0.47 -1.66
F 1.70 -2.10 -2.83
H -2.05 0.80 0.11
H -0.85 -1.47 -3.33
C 0.86 1.30 2.95
B -0.26 1.11 1.84
H 1.20 0.36 3.38
H 0.45 1.90 3.77
H 1.74 1.84 2.57
H -1.20 0.41 2.14
H -0.59 2.10 1.23

Saddle point (Å), 73 kJ/mol above the start
O -0.20 -0.81 1.33
C -0.67 -0.51 0.19
N -2.01 -0.52 -0.08
C -2.26 -0.51 -1.45
O -3.35 -0.47 -1.97
C -0.92 -0.57 -2.10
C 0.01 -0.57 -1.14
C 1.49 -0.63 -1.35
F 2.05 -1.54 -0.56
F 2.07 0.55 -1.10
F 1.76 -0.96 -2.61
H -2.71 -0.47 0.63
H -0.78 -0.61 -3.17
C 1.43 1.12 2.09
B -0.04 0.80 1.59
H 1.59 0.65 3.06
H 1.56 2.19 2.21
H 2.21 0.76 1.42
H -1.01 1.11 2.21
H -0.24 1.21 0.40

Product (Å), -136 kJ/mol from the start
O 0.06 -0.18 0.88
C -0.66 0.33 -0.22
N -1.95 -0.26 -0.34
C -2.14 -0.95 -1.52
O -3.14 -1.51 -1.88
C -0.84 -0.81 -2.26
C -0.01 -0.09 -1.52
C 1.39 0.30 -1.86
F 2.28 -0.37 -1.14
F 1.59 1.60 -1.62
F 1.66 0.08 -3.14
H -2.69 -0.13 0.32
H -0.68 -1.25 -3.23
C 1.19 0.01 3.12
B 0.41 0.62 1.92
H 0.60 0.11 4.03
H 2.10 0.58 3.30
H 1.44 -1.04 2.98
H 0.09 1.77 1.87
H -0.72 1.42 -0.13

Changing bonds at start, saddle and product (Å; atoms numbered as listed): B15-H20 1.21, 1.27, 2.47; C2-H20 2.72, 1.79, 1.09